Hydrogen transfer between molecules: 5 computed examples (electronic energies, gas phase; relative to separate molecules; products in contact; from a machine-learned potential)

barrier, reaction energy in kcal/mol
N=C1CC=CN1.O=C1N=C=NN1 | N=C1CC=C[N-]1.Oc1nc#[n+][nH]1 | 0 ± 2 | -18 ± 2
C=C1NCN1C.CCC(O)(O)P | CC1=[N+](C)CN1.CCC([O-])(O)P | 14 ± 1 | +8 ± 1
CC(=S)CC=O.N/N=C(\N)CCl | C=C([S-])CC=O.NNC(=[NH2+])CCl | 22 ± 1 | +15 ± 1
C#CS.CP(C)NS | C#C[S-].C[PH](C)=[NH+]S | 5 ± 1 | +5 ± 1
C#CCOC=N.C=C(Br)C#CS | C#CCOC=[NH2+].C=C(Br)C#C[S-] | 0 ± 1 | -2 ± 1